Computed reactions and their energies (electronic energies, gas phase; products apart; closed-shell steps only)

reaction, reaction energy (kJ/mol)
C=CC1=C2OCCC12>>C=C.C=CC1=CC1=O  -29 ± 1
C=CC1=C2OCCC12>>CC=C=C1C=CCO1  -180 ± 1
C[C@@H]1C[C@]1(CN)N(C)C>>C=C(C)C(CN)N(C)C  -20 ± 3
C[C@@H]1C[C@]1(CN)N(C)C>>C=C(CC(C)N)N(C)C  -46 ± 3
C[C@@H]1C[C@]1(CN)N(C)C>>C/C=C\C(CN)N(C)C  -19 ± 3
CO[C@@](C)(O)[C@]1(Cl)C=N1>>CC(=O)C1(Cl)C=N1.CO  48 ± 3
CO[C@@](C)(O)[C@]1(Cl)C=N1>>[C-]#[N+][C@H](Cl)[C@](C)(O)OC  -62 ± 3
CO[C@@](C)(O)[C@]1(Cl)C=N1>>CO[C@@]1(C)O[C@@H]2N[C@@]21Cl  35 ± 3
CO[C@@](C)(O)[C@]1(Cl)C=N1>>COC(C)=O.ClC1=NC1  1 ± 3
CO[C@@](C)(O)[C@]1(Cl)C=N1>>C=C(O)C1(Cl)C=N1.CO  99 ± 3
CO[C@@](C)(O)[C@]1(Cl)C=N1>>COC(C)=O.ClC1C=N1  -2 ± 3
CO[C@@](C)(O)[C@]1(Cl)C=N1>>C=C(OC)C1(Cl)C=N1.O  81 ± 3
CO[C@@](C)(O)[C@]1(Cl)C=N1>>C.COC(=O)C1(Cl)C=N1  -4 ± 3
NC(=O)c1ccccc1>>N=C(O)c1ccccc1  47 ± 3
NC(=O)c1ccccc1>>N=C=O.c1ccccc1  74 ± 3
NC(=O)c1ccccc1>>N=C1OC12C=CC=CC2  286 ± 3
NC(=O)c1ccccc1>>Nc1ccccc1.[C-]#[O+]  84 ± 3
CCC1=C(Br)CC=C1C>>CCC1=C(C)CC=C1Br  4 ± 3
CCC1=C(Br)CC=C1C>>CCC1=C(C)C=CC1Br  6 ± 3
CCC1=C(Br)CC=C1C>>CC#CC/C(Br)=C/CC  143 ± 3
CCC1=C(Br)CC=C1C>>CC=C=C(Br)C/C=C/C  154 ± 3
ON1CCCN1Br>>BrN1CCC=N1.O  -105 ± 2
ON1CCCN1Br>>O=NCCCNBr  10 ± 2
ON1CCCN1Br>>CCCN(Br)N=O  -29 ± 2